Loss of dimethylamine, calculated (gas phase, electronic energies; products apart; closed-shell steps only; from a machine-learned potential, ±0.6 kcal/mol)

barrier, reaction energy in kcal/mol
C[C@@H](N)[C@](C)(N)N(C)C>>CC(=N)C(C)N.CNC  46.0  11.1
CNCC(S)CSC>>CNC.CSCC=S  73.7  24.2
C[SiH2][C@@H](F)[C@@](O)(S)N(C)C>>CNC.C[SiH2]C(F)C(=O)S  34.3  4.0
CN(C)C1(O)CC1>>CNC.O=C1CC1  40.0  28.2